Computed reactions, easiest found (gas phase, electronic energies; products apart; closed-shell steps only; ±4 kJ/mol)

Reactions of CC(CCCc1ccccc1)O[N+](=O)[O-]
1. CC(=O)CCCc1ccccc1.O=NO; barrier 192 kJ/mol   ΔE = -95 kJ/mol
2. C/C=C\CCc1ccccc1.O=[N+]([O-])O; barrier 200 kJ/mol   ΔE = +80 kJ/mol